Computed barriers for different R in [R]c1ccco1 with vinyl alcohol (addition) (gas phase, electronic energies; relative to separate molecules; lowest routes found; from a machine-learned potential, ±0.5 kcal/mol)

R = methyl: C=CO.Cc1ccco1 → CC1=CC(CC=O)CO1

| R | barrier (kcal/mol) | reaction energy (kcal/mol) |
|---|---|---|
| amino | 29 | -17 |
| hydroxy | 32 | -17 |
| fluoro | 34 | -17 |
| methylthio | 35 | -15 |
| ethyl | 35 | -15 |
| methyl | 35 | -14 |
| cyclopropyl | 35 | -13 |
| propynyl | 36 | -14 |
| methoxymethyl | 36 | -15 |
| H | 37 | -13 |
| isopropenyl | 37 | -15 |
| carbamoyl | 37 | -12 |
| methoxycarbonyl | 39 | -12 |
| carboxy | 39 | -12 |